Ring closure (ring of 6): 5 computed examples (electronic energies, gas phase; machine-learned potential)

barrier in kcal/mol
C=CN(CN)PC(=C=S)C#N>>N#CC1=C([S-])CC=[N+](CN)P1  16 ± 1
CNCSCC#CO>>C[NH+]1CSC[C-]=C1O  21 ± 1
C=C(C)/C=C(C)/C=C(/C)C=O>>C=C(C)C1OC=C(C)C=C1C  23 ± 1
C=C/N=C(N)\C=C(/C)C(=C)C>>C=C(C)C1(C)C=C(N)N=CC1  37 ± 1
C=C/C(Cl)=N/C(=C)C>>CC1=NC(Cl)=CCC1  52 ± 2